Addition: 10 computed examples (gas phase, electronic energies; relative to separate molecules; closed-shell steps only; machine-learned potential)

barrier, reaction energy in kJ/mol
C#C/C=N\C.C1=CCC=C1 | CN=C=C=CC1C=CCC1 | 144 ± 3 | -65 ± 3
CC(F)C(F)=S.N#COC(N)=O | N=C(CC(F)C(F)=S)OC(N)=O | 344 ± 4 | -111 ± 4
C#C/C=N\C.C=COC | C=C(C=C=CNC)OC | 267 ± 3 | -98 ± 3
C#N.C=NC | C=NCC=N | 149 ± 2 | -36 ± 2
C=NC.Cl | CNCCl | 34 ± 1 | -77 ± 1
C/N=C/CCl.c1ccoc1 | C=N[C@@H](CCl)[C@@H]1CC=CO1 | 162 ± 3 | -28 ± 3
CCPC(C)=O.S=C(Cl)C1CC1 | C=C(OSC(Cl)C1CC1)PCC | 198 ± 4 | 66 ± 4
C/C=C(/Cl)Br.OC1C=CC1 | C=C[C@@](Cl)(Br)[C@H]1CC[C@@H]1O | 141 ± 3 | -129 ± 3
C1=CCSCC1.N#C/C(Br)=C/F | N#C[C@@](Br)(CF)[C@@H]1C=CSCC1 | 148 ± 4 | -120 ± 4
C=NCC(=O)O.P | O=C(O)CNCP | 163 ± 2 | -84 ± 2